Hydrogen shift, calculated barrier and reaction energy (gas phase, electronic energies; closed-shell steps only; from a machine-learned potential, ±0.7 kcal/mol)

(barrier, reaction energy; kcal/mol)
CB1CNNC(F)(ON)C1 → C[B-]1=CN[NH2+]C(F)(ON)C1: 51, 40
CCC1=C(C)N(C)CCO1 → CCC1OC[CH-][N+](C)=C1C: 52, 32
CN1NC2N/C(=N\F)C2=CP1 → CN1[NH2+]C2N=C([N-]F)C2=CP1: 56, 40
CC1=C(N)C(C)NN1 → CC1=[NH+][N-][C@@H](C)[C@H]1N: 56, 16
CC1C(N)=CC=CN1S → C[C-]1C(N)=CCC=[N+]1S: 57, 30
CC1BO/C(=C\C[SiH3])NC1 → CC1=[BH-]O/C(=C\C[SiH3])[NH2+]C1: 57, 46
N#CC1=CCNS1 → N#C[C-]1CCN=[S+]1: 58, 16
COCO[C@@H]1NB[C@H]1C → COCOC1=[NH+][BH2-]C1C: 62, 16
CC(S)C1=NNCO1 → C[C@@H](S)[C@@H]1[N-][NH+]=CO1: 64, 27
CN1NC2N/C(=N\F)C2=CP1 → CN1[N-]C2[NH2+]/C(=N\F)C2=CP1: 71, 61
CC1CNN(P)C1 → CC1[CH-]N(P)[NH2+]C1: 77, 73
C=C1OCC(C)(F)N1C → C=C1O[CH-]C(C)(F)[NH+]1C: 85, 76